Lowest calculated barriers found (gas phase, electronic energies; products apart; ±3 kJ/mol)

# C=NN1C(=O)CN=NC1=O

| product | barrier (kJ/mol) | reaction energy (kJ/mol) |
|---|---|---|
| C=C=O.C=NN=C=O.N#N | 151 | -78 |
| C#N.O=C1N=NCC(O)=N1 | 192 | -45 |
| C#N.O=C1CN=NC(O)=N1 | 193 | -34 |
| C=NN=C=O.C=NN=C=O | 231 | 79 |
| C=Nn1c(O)cnnc1=O | 258 | -21 |
| C=Nn1c(O)nncc1=O | 332 | -55 |